Computed reactant, transition state and product (gas phase, electronic energies; ±2 kJ/mol)

C[C@H]1S[C@@H]2NCN12 → C/C=N/CNC=S

15
reactant, positions in Å
C -1.771 1.015 0.875
C -0.844 -0.079 0.412
S -1.047 -0.518 -1.377
C 0.617 0.301 -1.239
N 1.811 -0.511 -1.172
C 1.525 -0.743 0.255
N 0.547 0.383 0.247
H -1.677 1.887 0.231
H -1.513 1.301 1.895
H -2.806 0.675 0.851
H -0.904 -0.950 1.064
H 0.688 1.201 -1.842
H 1.828 -1.329 -1.766
H 2.381 -0.581 0.904
H 1.048 -1.702 0.482

15
transition state, 110 kJ/mol above the reactant
C -1.755 1.014 0.786
C -0.674 -0.001 0.810
S -1.037 -0.443 -1.737
C 0.504 0.319 -1.206
N 1.715 -0.547 -1.230
C 1.571 -0.812 0.213
N 0.518 0.215 0.294
H -1.627 1.722 -0.023
H -1.719 1.534 1.751
H -2.721 0.530 0.692
H -0.727 -0.760 1.587
H 0.684 1.307 -1.622
H 1.504 -1.370 -1.781
H 2.454 -0.559 0.793
H 1.193 -1.800 0.486

15
product, -121 kJ/mol relative to the reactant
C -1.533 0.493 2.280
C -0.402 -0.032 1.467
S 0.166 -0.255 -4.246
C 0.734 0.154 -2.769
N 0.652 -0.599 -1.663
C 1.029 -0.141 -0.351
N -0.100 0.464 0.338
H -2.020 1.313 1.760
H -1.171 0.839 3.249
H -2.256 -0.299 2.472
H 0.168 -0.871 1.886
H 1.248 1.098 -2.598
H 0.119 -1.451 -1.745
H 1.801 0.617 -0.473
H 1.450 -0.983 0.208

Bond lengths, start to saddle to product (Å; atoms in order): C2–S3 1.85, 2.61, 5.75; C4–N7 1.49, 1.50, 3.23


CC(C)(C)OCO → C=O.CC(C)(C)O (loss of formaldehyde)

19
reactant, positions in Å
C -1.899 0.095 0.031
C -0.391 0.218 0.144
C -0.015 1.612 0.633
C 0.159 -0.853 1.077
O 0.071 0.044 -1.213
C 1.442 -0.110 -1.411
O 1.872 -1.444 -1.304
H -2.367 0.259 1.001
H -2.168 -0.897 -0.326
H -2.282 0.833 -0.673
H -0.425 1.777 1.628
H -0.419 2.365 -0.042
H 1.065 1.741 0.696
H 1.242 -0.798 1.163
H -0.101 -1.845 0.714
H -0.271 -0.715 2.069
H 1.638 0.278 -2.411
H 2.029 0.444 -0.680
H 1.417 -1.947 -1.982

19
transition state, 191 kJ/mol above the reactant
C -1.861 -0.154 -0.031
C -0.383 0.142 0.134
C -0.155 1.595 0.504
C 0.251 -0.808 1.139
O 0.192 -0.061 -1.192
C 1.801 -0.092 -1.408
O 1.842 -1.371 -1.695
H -2.377 -0.006 0.917
H -2.011 -1.186 -0.347
H -2.300 0.506 -0.778
H -0.636 1.810 1.458
H -0.579 2.249 -0.256
H 0.907 1.814 0.603
H 1.317 -0.628 1.252
H 0.110 -1.843 0.832
H -0.223 -0.668 2.110
H 1.942 0.634 -2.215
H 2.231 0.251 -0.459
H 0.529 -1.126 -1.451

19
product, 47 kJ/mol relative to the reactant
C -2.058 -0.151 0.016
C -0.580 0.169 0.178
C -0.381 1.621 0.567
C 0.066 -0.761 1.193
O 0.080 0.031 -1.088
C 2.761 -0.294 -1.657
O 2.869 -1.474 -1.880
H -2.590 -0.017 0.958
H -2.192 -1.186 -0.302
H -2.503 0.501 -0.734
H -0.859 1.830 1.524
H -0.811 2.274 -0.190
H 0.682 1.846 0.654
H 1.131 -0.549 1.281
H -0.052 -1.803 0.890
H -0.394 -0.641 2.174
H 2.476 0.422 -2.440
H 2.950 0.125 -0.658
H 0.002 -0.885 -1.368

Changing bonds at start, saddle and product (Å; atoms numbered as listed): O5–C6 1.39, 1.62, 2.76; O7–H19 0.96, 1.36, 2.97; O5–H19 2.52, 1.15, 0.96


CC[C@](Cl)(CN)[C@H](C)O → CC/C(=C\N)C(C)O.Cl (loss of hydrogen chloride)

23
reactant, positions in Å
C 1.328 0.726 1.937
C 0.815 0.858 0.509
C -0.529 0.195 0.239
Cl -1.776 0.933 1.355
C -0.549 -1.299 0.586
N 0.582 -2.013 -0.001
C -1.061 0.490 -1.179
C -0.174 -0.006 -2.302
O -1.216 1.882 -1.394
H 1.440 -0.316 2.240
H 0.652 1.203 2.642
H 2.302 1.201 2.028
H 0.734 1.908 0.232
H 1.527 0.404 -0.183
H -0.599 -1.389 1.674
H -1.471 -1.726 0.190
H 0.413 -3.009 0.039
H 1.424 -1.842 0.532
H -2.036 -0.006 -1.246
H 0.770 0.536 -2.308
H -0.681 0.191 -3.246
H 0.032 -1.066 -2.205
H -1.806 2.215 -0.711

23
transition state, 183 kJ/mol above the reactant
C 1.443 0.885 1.623
C 1.121 0.634 0.142
C -0.103 -0.131 -0.162
Cl -1.888 0.675 1.949
C -0.296 -1.473 0.265
N 0.817 -2.265 0.700
C -1.145 0.472 -1.047
C -0.616 0.334 -2.478
O -1.361 1.821 -0.790
H 1.554 -0.033 2.195
H 0.639 1.456 2.078
H 2.380 1.434 1.681
H 1.062 1.588 -0.374
H 1.927 0.027 -0.294
H -0.980 -1.027 1.101
H -0.995 -2.028 -0.361
H 0.492 -3.154 1.048
H 1.327 -1.819 1.448
H -2.063 -0.114 -0.941
H 0.301 0.906 -2.601
H -1.370 0.743 -3.145
H -0.433 -0.707 -2.740
H -1.694 1.843 0.131

23
product, 37 kJ/mol relative to the reactant
C 1.370 0.990 1.445
C 1.293 0.458 0.012
C 0.026 -0.306 -0.270
Cl -2.196 0.061 2.410
C -0.136 -1.580 0.130
N 0.829 -2.367 0.749
C -1.055 0.360 -1.082
C -0.650 0.568 -2.529
O -1.370 1.655 -0.573
H 1.277 0.188 2.178
H 0.565 1.698 1.629
H 2.317 1.498 1.621
H 1.360 1.302 -0.675
H 2.159 -0.178 -0.194
H -1.284 -0.354 1.585
H -1.057 -2.104 -0.101
H 0.469 -3.092 1.345
H 1.586 -1.865 1.180
H -1.948 -0.274 -1.056
H 0.238 1.195 -2.593
H -1.456 1.061 -3.068
H -0.436 -0.390 -3.001
H -1.778 1.547 0.291

Bond lengths, start to saddle to product (Å; atoms in order): C3–Cl4 1.83, 2.88, 3.50; C5–H15 1.09, 1.17, 2.22; Cl4–H15 2.62, 2.11, 1.30